Calculated reactions and barriers (gas phase, electronic energies; reactants and products apart; closed-shell steps only; from a machine-learned potential)

C=C(C(C)=O)[C:1](C)([NH2:2])[NH2:3] → C=C(C(C)=O)[C:1](C)=[NH:2].[NH3:3] (loss of ammonia): broken C1-N3, N2-H4; formed N3-H4; activation energy 2.36 ± 0.03 eV; ΔE 0.53 ± 0.03 eV

* * *

C/C(=N/[CH3:1])C(Cl)=[NH:2] → C/C(N=[CH2:1])=C(\Cl)[NH2:2] ([1,5] hydrogen shift): broken C1-H3; formed N2-H3; activation energy 1.97 ± 0.02 eV; ΔE 0.01 ± 0.02 eV

C/N=[C:1](/C)[C:2](=N)[Cl:3] → C/N=[C:1](/C)[Cl:3].[NH+]#[C-:2] (fragmentation): broken C1-C2, C2-Cl3; formed C1-Cl3; activation energy 2.33 ± 0.02 eV; ΔE 0.89 ± 0.02 eV

C/[C:2](=N/[CH3:1])[C:3](Cl)=[NH:4] → C[C@@:2]1(N=[CH2:1])[C@@H:3](Cl)[NH:4]1 (rearrangement): broken C1-H5; formed C2-N4, C3-H5; activation energy 2.74 ± 0.02 eV; ΔE 0.77 ± 0.02 eV

C/[N:1]=C(\C(=N)Cl)[CH3:2] → C[NH:1]C(C(=N)Cl)=[CH2:2] ([1,3] hydrogen shift): broken C2-H3; formed N1-H3; activation energy 2.93 ± 0.02 eV; ΔE -0.13 ± 0.02 eV

* * *

FC1([NH2:1])P(Cl)[NH:2]1.N#CNC=C=N → FC1([NH3+:1])P(Cl)[N-:2]1.N#CNC=C=N (hydrogen shift, carried by another molecule): broken N2-H3; formed N1-H3; activation energy 1.47 ± 0.04 eV; ΔE 0.94 ± 0.04 eV

* * *

C[C@H](P)[C@H]1[O:1][C@@H:2]1[NH2:3] → C[C@H](P)[C@@H]([OH:1])[CH:2]=[NH:3] (rearrangement): broken O1-C2, N3-H4; formed O1-H4; activation energy 1.41 ± 0.02 eV; ΔE -0.51 ± 0.02 eV

C[C@H](P)[C@H:1]1[O:2][C@@H:3]1N → CC(P)[CH2:1][C:3](N)=[O:2] (rearrangement): broken C1-O2, C3-H4; formed C1-H4; activation energy 2.84 ± 0.09 eV; ΔE -1.63 ± 0.02 eV

C[C@H](P)[C@H:1]1O[C@@H:2]1[NH2:3] → CC(P)[CH2:1]O[CH:2]=[NH:3] (rearrangement): broken C1-C2, N3-H4; formed C1-H4; activation energy 2.87 ± 0.09 eV; ΔE -0.53 ± 0.02 eV

* * *

CC1=C(N)[O:1][CH2:2][NH:3][CH:4]1N → C/C(C(N)=[O:1])=[CH:4]\N.[CH2:2]=[NH:3] (retro-[4+2] cycloaddition): broken O1-C2, N3-C4; activation energy 1.24 ± 0.03 eV; ΔE 0.30 ± 0.03 eV

C[C:1]1=C(N)[O:2][CH2:3][NH:4]C1N → C[C@H:1](C(N)=[O:2])[C@H](N)[N:4]=[CH2:3] (rearrangement): broken O2-C3, N4-H5; formed C1-H5; activation energy 1.96 ± 0.03 eV; ΔE -0.45 ± 0.03 eV

CC1=C(N)OC[NH:1][CH:2]1[NH2:3] → CC1=C(N)OC[N:1]=[CH:2]1.[NH3:3] (loss of ammonia): broken N1-H4, C2-N3; formed N3-H4; activation energy 2.39 ± 0.03 eV; ΔE 0.33 ± 0.03 eV

CC1=C(N)OC[NH:1][CH:2]1[NH2:3] → C/C(=C(\N)OC[NH2:1])[CH:2]=[NH:3] (rearrangement): broken N1-C2, N3-H4; formed N1-H4; activation energy 2.66 ± 0.03 eV; ΔE 0.51 ± 0.03 eV

* * *

CC1=[N:2]OC(=[CH2:1])[CH:4](C)[S:3]1 → CC([N:2]1O/C(=[CH:4]\C)[CH2:1]1)=[S:3] ([3,3] sigmatropic shift): broken S3-C4; formed C1-N2; activation energy 2.65 ± 0.03 eV; ΔE 0.87 ± 0.03 eV

C=C1O[N:1]=C(C)[S:2][CH:3]1[CH3:4] → C=C(O[NH:1]C(C)=[S:2])[CH:3]=[CH2:4] (rearrangement): broken S2-C3, C4-H5; formed N1-H5; activation energy 2.74 ± 0.03 eV; ΔE 0.66 ± 0.03 eV

C=C1O[N:1]=C([CH3:2])SC1C → C=C1O[NH:1]C(=[CH2:2])SC1C ([1,3] hydrogen shift): broken C2-H3; formed N1-H3; activation energy 2.85 ± 0.03 eV; ΔE 0.67 ± 0.03 eV

C=[C:1]1[O:2]N=C(C)[S:3][CH:4]1C → C=[C:1]=[CH:4]C.CC(N=[O:2])=[S:3] (retro-[4+2] cycloaddition): broken C1-O2, S3-C4; activation energy 3.26 ± 0.04 eV; ΔE 2.80 ± 0.09 eV

C=C1ON=[C:1](C)S[CH:2]1C → C=C1O[N-][CH:1](C)[S+]=[C:2]1C (hydrogen shift): broken C2-H3; formed C1-H3; activation energy 3.35 ± 0.09 eV; ΔE 2.19 ± 0.09 eV

C=C1ON=[C:1](C)[S:2][CH:3]1C → C=C(O/N=[CH:1]/C)[C:3](C)=[S:2] (rearrangement): broken C1-S2, C3-H4; formed C1-H4; activation energy 3.67 ± 0.03 eV; ΔE 0.62 ± 0.03 eV

* * *

CO[C@@H](C)[C@@H:1]([SH:2])[Cl:3] → COC(C)[CH:1]=[S:2].[ClH:3] (loss of hydrogen chloride): broken C1-Cl3, S2-H4; formed Cl3-H4; activation energy 1.82 ± 0.02 eV; ΔE 0.68 ± 0.02 eV

CO[C@@H:1](C)[C@@H:2](S)[Cl:3] → CO/[C:1](C)=[CH:2]\S.[ClH:3] (loss of hydrogen chloride): broken C1-H4, C2-Cl3; formed Cl3-H4; activation energy 1.97 ± 0.02 eV; ΔE 0.57 ± 0.02 eV

C[C@@H]([C@H](Cl)[SH:3])[O:2][CH3:1] → C[C@@H]([C@H](Cl)[S:3][CH3:1])[OH:2] (rearrangement): broken C1-O2, S3-H4; formed C1-S3, O2-H4; activation energy 2.90 ± 0.02 eV; ΔE -0.55 ± 0.02 eV

C[O:1][C@H:2]([C@@H](S)Cl)[CH3:3] → C[OH:1].SC(Cl)[CH:2]=[CH2:3] (loss of methanol): broken O1-C2, C3-H4; formed O1-H4; activation energy 3.11 ± 0.02 eV; ΔE 0.87 ± 0.02 eV

CO[C@@H:1](C)[C@H:2](Cl)[SH:3] → CO/[C:1](C)=[CH:2]/Cl.[SH2:3] (loss of hydrogen sulfide): broken C1-H4, C2-S3; formed S3-H4; activation energy 3.23 ± 0.09 eV; ΔE 0.69 ± 0.02 eV

CO[C@@H:1]([CH3:2])[C@H:3](Cl)[SH:4] → CO[C@@H:1]([C@@H:3](Cl)[CH3:2])[SH:4] (rearrangement): broken C1-C2, C3-S4; formed C1-S4, C2-C3; activation energy 4.06 ± 0.02 eV; ΔE -0.14 ± 0.02 eV

* * *

C/C(S)=C\CC(=[CH2:1])[O:2][CH2:3][NH2:4] → C/C(S)=C\CC([CH3:1])=[O:2].[CH2:3]=[NH:4] (fragmentation): broken O2-C3, N4-H5; formed C1-H5; activation energy 1.66 ± 0.03 eV; ΔE 0.33 ± 0.03 eV

C=C(C/C=C(\C)S)[O:1][CH2:2][NH2:3] → C=C(C/C=C(\C)S)[OH:1].[CH2:2]=[NH:3] (fragmentation): broken O1-C2, N3-H4; formed O1-H4; activation energy 2.27 ± 0.03 eV; ΔE 0.80 ± 0.03 eV

C=C(C/[CH:1]=C(\C)[SH:2])OCN → C=C(C[CH2:1]C(C)=[S:2])OCN ([1,3] hydrogen shift): broken S2-H3; formed C1-H3; activation energy 2.68 ± 0.03 eV; ΔE -0.21 ± 0.03 eV

C/[C:4](S)=C\[CH2:3][C:2](OCN)=[CH2:1] → C[CH:4](S)C=[CH2:3].NCO[C:2]#[CH:1] (fragmentation): broken C1-H5, C2-C3; formed C4-H5; activation energy 3.69 ± 0.03 eV; ΔE 2.15 ± 0.03 eV

C=[C:1]([CH2:2]/C=C(\C)S)[O:3]CN → C=[C:1]=[CH:2]/C=C(\C)S.NC[OH:3] (fragmentation): broken C1-O3, C2-H4; formed O3-H4; activation energy 3.74 ± 0.03 eV; ΔE 1.27 ± 0.03 eV

* * *

NN(C=C=S)[CH:1]1CC=N[C:2]1 → NN(C=C=S)[C:1]1=[CH:2]N=CC1 ([1,2] hydrogen shift): broken C1-H3; formed C2-H3; activation energy 0.40 ± 0.09 eV; ΔE -2.90 ± 0.09 eV

NN(C=C=S)[CH:1]1[C]N=C[CH2:2]1 → NN(C=C=S)[CH:1]=C=NC=[CH2:2] (ring opening): broken C1-C2; activation energy 0.95 ± 0.09 eV; ΔE -1.47 ± 0.09 eV

NN(C=C=S)[CH:1]1[C]N=[CH:2]C1 → NN(C=C=S)[C:1]1=C=N[CH2:2]C1 ([1,4] hydrogen shift): broken C1-H3; formed C2-H3; activation energy 2.31 ± 0.09 eV; ΔE -0.58 ± 0.09 eV

* * *

CC[C@H:1]([NH2:2])[C@@H:3]1CC1=[S:4] → C1C([SH:4])=[CH:3]1.CC[CH:1]=[NH:2] (fragmentation): broken C1-C3, N2-H5; formed S4-H5; activation energy 2.00 ± 0.02 eV; ΔE 1.59 ± 0.02 eV

CC[C@H](N)[C@@H:1]1[CH2:2][C:3]1=S → CCC(N)[C:1](=[CH2:2])[CH:3]=S (rearrangement): broken C1-H4, C2-C3; formed C3-H4; activation energy 2.62 ± 0.03 eV; ΔE -0.73 ± 0.02 eV

* * *

NC(O)[C:2](F)=[CH2:1].SCO[CH2:4]C=[NH:3] → N[C@H](O)[C@H:2](F)[CH2:1][NH:3]/C=[CH:4]\OCS (addition): broken C4-H5; formed C1-N3, C2-H5; activation energy 1.89 ± 0.04 eV; ΔE -0.77 ± 0.04 eV

N=CCOC[SH:3].NC(O)[C:2](F)=[CH2:1] → N=CCOC[S:3][C@:2](F)([C@H](N)O)[CH3:1] (addition): broken S3-H4; formed C1-H4, C2-S3; activation energy 2.16 ± 0.04 eV; ΔE -1.08 ± 0.04 eV

N=CCOC[SH:3].NC(O)[C:2](F)=[CH2:1] → N=CCOC[S:3][C@@:2](F)([C@H](N)O)[CH3:1] (addition): broken S3-H4; formed C1-H4, C2-S3; activation energy 2.32 ± 0.09 eV; ΔE -1.03 ± 0.04 eV

N=[CH:3]COCS.NC(O)[C:2](F)=[CH2:1] → N=[C:3](COCS)[C@:2](F)([C@H](N)O)[CH3:1] (addition): broken C3-H4; formed C1-H4, C2-C3; activation energy 3.75 ± 0.04 eV; ΔE -1.39 ± 0.04 eV

* * *

C[C:1]1([Cl:2])SN(BS)C[CH2:3]1 → C[C:1]1=[CH:3]CN(BS)S1.[ClH:2] (loss of hydrogen chloride): broken C1-Cl2, C3-H4; formed Cl2-H4; activation energy 1.61 ± 0.03 eV; ΔE 0.69 ± 0.03 eV